Hydrogen shift, calculated barrier and reaction energy (gas phase, electronic energies; closed-shell steps only)

(barrier, reaction energy; kcal/mol)
C=C1C=CNC(C)C1>>C=C1C=C[NH2+]C(C)[CH-]1  72.2 ± 0.6  +65.5 ± 0.6
N=C=C1NCN=C1CN>>N=C=C1[N-]C[NH+]=C1CN  80.5 ± 0.6  +35.2 ± 2.1
C=C1C[C@H]2C[C@@H](C1)O2>>C=C1C[C@@H]2[CH-][C@H](C1)[OH+]2  88.3 ± 0.3  +85.6 ± 0.3
C1=CCOCN=1>>C1#[N+][CH-]OCC1  47.0 ± 0.4  +8.0 ± 0.4
N/C=C1/CCNC1N>>N/C=C1/[CH-]C[NH2+]C1N  73.7 ± 0.6  +59.7 ± 0.6
CN1CNCCC1O>>CN1C[NH2+]C[CH-]C1O  75.0 ± 0.6  +69.3 ± 0.6
CC1=C([O-])C=[NH+]C1>>CC1CN=CC1=O  73.9 ± 2.1  -26.6 ± 0.5
C1=CN2CC=C(C1)C2>>C1=C2[CH-][N+](=CCC2)C1  69.6 ± 0.6  +66.4 ± 2.1
CO[C@H](C)[C@]1(C)CCNC1>>CO[C@H](C)[C@]1(C)[CH-]C[NH2+]C1  77.3 ± 0.7  +71.9 ± 0.7
C=C=C1N[C@H](C)[C@@H](F)C1=O>>C=C=C1[NH2+]C(C)C(F)=C1[O-]  66.0 ± 0.7  +46.3 ± 0.7